Computed activation energies (gas phase, no zero-point energy; from a machine-learned potential)

{
  "reactant": "CC1=CPC2=COC1N2",
  "reactions_kcal_mol": [
    {
      "product": "CC1=CNC(C=O)=[PH]=C1",
      "barrier": 6,
      "error": 1,
      "type": "ring opening"
    },
    {
      "product": "CC1=CP=C2COC1N2",
      "barrier": 45,
      "error": 2,
      "type": "[1,3] hydrogen shift"
    }
  ]
}

* * *

{
  "reactant": "C/N=C/OCC(C)F",
  "reactions_kcal_mol": [
    {
      "product": "C=C(C)F.CNC=O",
      "barrier": 53,
      "error": 1
    },
    {
      "product": "CC(F)CN(C)C=O",
      "barrier": 56,
      "error": 1,
      "type": "[1,3] shift of a group"
    },
    {
      "product": "C=CCO/C=N/C.F",
      "barrier": 63,
      "error": 1,
      "type": "loss of hydrogen fluoride"
    },
    {
      "product": "C/C=C/O/C=N/C.F",
      "barrier": 65,
      "error": 1,
      "type": "loss of hydrogen fluoride"
    },
    {
      "product": "C/N=C/O.C=C(C)F",
      "barrier": 81,
      "error": 1
    },
    {
      "product": "CC(F)C=O.[CH]NC",
      "barrier": 87,
      "error": 1
    }
  ]
}